Computed activation energies (electronic energies, gas phase; relative to separate molecules; closed-shell steps only; machine-learned potential)

Reactant: BrC1=[O+][BH2-]C2(CO2)O1
Product: Br[C@H]1OB[C@]2(CO2)O1
Barrier: 42 ± 1 kcal/mol

Reactant: BrC1=[O+][BH2-]C2(CO2)O1
Product: O=CC1[BH2-][O+]=C(Br)O1
Barrier: 61 ± 2 kcal/mol

Reactant: BrC1=[O+][BH2-]C2(CO2)O1
Product: OCc1[bH-][o+]c(Br)o1
Barrier: 64 ± 1 kcal/mol

Reactant: BrC1=[O+][BH2-]C2(CO2)O1
Product: O=CCBOC(=O)Br
Barrier: 75 ± 1 kcal/mol

---

Reactant: NC1CN(N)C(=S)O1
Product: N=CCN(N)C(O)=S
Barrier: 38 ± 1 kcal/mol

Reactant: NC1CN(N)C(=S)O1
Product: N/C=C/N(N)C(=O)S
Barrier: 73 ± 1 kcal/mol

Reactant: NC1CN(N)C(=S)O1
Product: NC(=O)CN(N)C=S
Barrier: 82 ± 1 kcal/mol

Reactant: NC1CN(N)C(=S)O1
Product: CN(N)C(=S)OC=N
Barrier: 109 ± 1 kcal/mol

---

Reactant: NC[NH+]=C=NCc1ccncc1
Product: C=C1C=CN=CC1NC#N.C=[NH2+]
Barrier: 48 ± 1 kcal/mol

---

Reactant: O/C(S)=C1/N[Si]12SS2
Product: N=C(C(O)=[SH+])[Si-]1SS1
Barrier: 34 ± 1 kcal/mol

Reactant: O/C(S)=C1/N[Si]12SS2
Product: O=C=C1N[Si]12SS2.S
Barrier: 52 ± 1 kcal/mol

---

Reactant: CC(=S)OCCl.O=C1C=NSC1=O
Product: C=C(OCCl)SOC1SN=CC1=O
Barrier: 50 ± 1 kcal/mol

Reactant: CC(=S)OCCl.O=C1C=NSC1=O
Product: CC1(OCCl)SOc2cn1sc2=O
Barrier: 73 ± 1 kcal/mol

Reactant: CC(=S)OCCl.O=C1C=NSC1=O
Product: C[C@]1(OCCl)SOC2=C([O-])[C@@H]1N=[S+]2
Barrier: 77 ± 2 kcal/mol

---

Reactant: ClC1=N[C@H]2C[C@@H](N1)O2
Product: N=C(Cl)/N=C\CC=O
Barrier: 27 ± 1 kcal/mol

Reactant: ClC1=N[C@H]2C[C@@H](N1)O2
Product: C=CN/C(Cl)=N\C=O
Barrier: 39 ± 1 kcal/mol

Reactant: ClC1=N[C@H]2C[C@@H](N1)O2
Product: OC1CC=NC(Cl)=N1
Barrier: 58 ± 1 kcal/mol

Reactant: ClC1=N[C@H]2C[C@@H](N1)O2
Product: CC1N=C(Cl)N=CO1
Barrier: 91 ± 1 kcal/mol

---

Reactant: CC1=CC(C(=O)Br)SC1
Product: Br.CC1=CC(=C=O)SC1
Barrier: 42 ± 1 kcal/mol

Reactant: CC1=CC(C(=O)Br)SC1
Product: CC1=CC=C(Br)OSC1
Barrier: 60 ± 2 kcal/mol

Reactant: CC1=CC(C(=O)Br)SC1
Product: CC1=C/C(=C(\O)Br)SC1
Barrier: 74 ± 1 kcal/mol

---

Reactant: N=CC1=NN(CO)CCO1
Product: C=O.N=CC1=NNCCO1
Barrier: 51 ± 1 kcal/mol

Reactant: N=CC1=NN(CO)CCO1
Product: C=C.N=CC(=O)/N=N/CO
Barrier: 66 ± 1 kcal/mol

Reactant: N=CC1=NN(CO)CCO1
Product: C=O.N=CC1N=NCCO1
Barrier: 71 ± 1 kcal/mol

Reactant: N=CC1=NN(CO)CCO1
Product: N=C=C1NN(CO)CCO1
Barrier: 76 ± 1 kcal/mol

Reactant: N=CC1=NN(CO)CCO1
Product: N=CC(=N)OCC/N=C\O
Barrier: 79 ± 1 kcal/mol

Reactant: N=CC1=NN(CO)CCO1
Product: N=C/C=N/N(CO)CC=O
Barrier: 97 ± 1 kcal/mol

---

Reactant: CON(CF)/C(C)=C\S
Product: C/C(CS)=N\CF.C=O
Barrier: 27 ± 1 kcal/mol

---

Reactant: C=C[C@H](O)[C@@H](CON)OCS
Product: C=C[C@H](O)[C@H](O)CON.C=S
Barrier: 44 ± 1 kcal/mol

Reactant: C=C[C@H](O)[C@@H](CON)OCS
Product: CCC(=O)C(CON)OCS
Barrier: 74 ± 1 kcal/mol

Reactant: C=C[C@H](O)[C@@H](CON)OCS
Product: C=C/C=C(/CON)OCS.O
Barrier: 74 ± 1 kcal/mol

Reactant: C=C[C@H](O)[C@@H](CON)OCS
Product: C=C=CC(CON)OCS.O
Barrier: 90 ± 1 kcal/mol

---

Reactant: CCC(C)(N)CCN=N
Product: CCC(C)(N)CC=[N+]=[N-].[H][H]
Barrier: 56 ± 1 kcal/mol

Reactant: CCC(C)(N)CCN=N
Product: C=C(CC)CCN=N.N
Barrier: 75 ± 1 kcal/mol

Reactant: CCC(C)(N)CCN=N
Product: C.CCC(=N)CCN=N
Barrier: 85 ± 2 kcal/mol

Reactant: CCC(C)(N)CCN=N
Product: CCC(C)=N.CCN=N
Barrier: 99 ± 1 kcal/mol

Reactant: CCC(C)(N)CCN=N
Product: CC.CC(=N)CCN=N
Barrier: 109 ± 1 kcal/mol

---

Reactant: CNC1C=C(Cl)C1
Product: C=C(Cl)/C=C/NC
Barrier: 23 ± 1 kcal/mol

Reactant: CNC1C=C(Cl)C1
Product: C=C(Cl)/C=C\NC
Barrier: 42 ± 1 kcal/mol

Reactant: CNC1C=C(Cl)C1
Product: C=C(Cl)C/C=N/C
Barrier: 54 ± 1 kcal/mol

Reactant: CNC1C=C(Cl)C1
Product: C=N.ClC1C=CC1
Barrier: 61 ± 1 kcal/mol

Reactant: CNC1C=C(Cl)C1
Product: C/N=C/C=C(\C)Cl
Barrier: 86 ± 1 kcal/mol